Computed reactant, transition state and product (electronic energies, gas phase; ±3 kJ/mol)

CCC1(C)C=C(C)C1=S → CC/C(C)=C\C(C)=C=S (ring opening)

Reactant (Å):
C -1.60 0.61 2.04
C -0.32 0.98 1.31
C -0.24 0.43 -0.11
C -1.30 1.00 -1.03
C -0.03 -1.09 -0.22
C 1.22 -1.00 -0.73
C 2.27 -1.94 -1.18
C 1.18 0.47 -0.71
S 2.18 1.66 -1.15
H -2.48 1.02 1.54
H -1.58 0.99 3.06
H -1.72 -0.47 2.09
H -0.21 2.07 1.25
H 0.55 0.61 1.87
H -2.30 0.70 -0.73
H -1.25 2.09 -1.03
H -1.14 0.66 -2.06
H -0.66 -1.93 0.02
H 3.16 -1.86 -0.55
H 1.92 -2.97 -1.15
H 2.58 -1.70 -2.20

Transition state (Å), 134 kJ/mol above it:
C -1.42 0.62 2.10
C -0.27 0.85 1.11
C -0.56 0.28 -0.26
C -1.72 0.89 -0.98
C -0.03 -0.96 -0.70
C 1.38 -0.87 -0.71
C 2.46 -1.88 -0.65
C 1.41 0.48 -0.93
S 1.93 1.83 -1.58
H -2.34 1.11 1.78
H -1.15 1.03 3.07
H -1.62 -0.44 2.22
H -0.08 1.92 1.01
H 0.64 0.41 1.51
H -2.62 0.92 -0.37
H -1.47 1.92 -1.24
H -1.94 0.36 -1.91
H -0.60 -1.70 -1.26
H 2.96 -1.86 0.32
H 2.05 -2.88 -0.79
H 3.22 -1.70 -1.41

Product (Å), at 14 kJ/mol:
C -1.10 1.26 2.03
C -0.29 1.23 0.73
C -0.76 0.19 -0.25
C -2.24 0.10 -0.49
C 0.07 -0.65 -0.90
C 1.54 -0.69 -0.84
C 2.22 -2.04 -0.82
C 2.26 0.41 -0.87
S 3.12 1.71 -0.91
H -2.13 1.54 1.86
H -0.66 1.98 2.72
H -1.08 0.28 2.51
H -0.35 2.21 0.25
H 0.76 1.07 0.96
H -2.77 -0.19 0.42
H -2.64 1.08 -0.78
H -2.47 -0.62 -1.27
H -0.37 -1.40 -1.55
H 1.96 -2.58 0.09
H 1.88 -2.63 -1.67
H 3.30 -1.94 -0.87

Changing bonds at start, saddle and product (Å; atoms numbered as listed): C3–C8 1.55, 2.09, 3.09


Cc1ccc(-c2cccs2)cc1 → C=C1C=CC(c2cccs2)C=C1 ([1,5] hydrogen shift)

Reactant (Å):
C 2.72 -0.83 0.11
C 4.00 -0.55 0.66
C 3.99 0.56 1.46
S 2.44 1.27 1.53
C 1.76 0.07 0.49
C 0.34 0.10 0.13
C -0.09 -0.39 -1.10
C -1.43 -0.38 -1.44
C -2.39 0.12 -0.57
C -3.85 0.17 -0.95
C -1.96 0.61 0.66
C -0.62 0.60 1.01
H 2.51 -1.68 -0.52
H 4.88 -1.15 0.49
H 4.82 1.00 2.00
H 0.64 -0.77 -1.81
H -1.74 -0.77 -2.41
H -4.08 1.09 -1.49
H -4.48 0.13 -0.07
H -4.11 -0.67 -1.60
H -2.69 1.00 1.36
H -0.32 0.97 1.98

Transition state (Å), 415 kJ/mol above it:
C 2.42 -0.31 -0.32
C 3.59 0.47 -0.09
C 3.33 1.62 0.61
S 1.66 1.75 0.98
C 1.29 0.26 0.20
C -0.10 -0.22 0.17
C -0.46 -1.31 -0.73
C -1.79 -1.52 -0.90
C -2.58 -0.56 -0.15
C -2.66 0.68 -0.80
C -2.22 -0.42 1.26
C -0.89 -0.22 1.40
H 2.43 -1.25 -0.83
H 4.58 0.19 -0.42
H 4.02 2.38 0.92
H 0.28 -1.78 -1.36
H -2.20 -2.11 -1.71
H -1.21 0.72 -0.53
H -3.05 1.54 -0.26
H -2.73 0.72 -1.88
H -2.94 -0.22 2.04
H -0.43 0.07 2.33

Product (Å), at 134 kJ/mol:
C 1.88 -0.67 0.45
C 3.15 -0.78 1.07
C 3.69 0.43 1.39
S 2.64 1.71 0.94
C 1.47 0.63 0.31
C 0.16 1.14 -0.25
C -0.18 0.40 -1.51
C -1.31 -0.31 -1.67
C -2.32 -0.41 -0.63
C -3.43 -1.15 -0.79
C -2.05 0.31 0.61
C -0.93 1.03 0.79
H 1.28 -1.50 0.12
H 3.65 -1.72 1.26
H 4.64 0.64 1.86
H 0.55 0.45 -2.31
H -1.49 -0.82 -2.61
H 0.30 2.20 -0.49
H -4.17 -1.22 -0.01
H -3.62 -1.69 -1.71
H -2.79 0.26 1.40
H -0.76 1.55 1.72

Bond lengths, start to saddle to product (Å; atoms in order): C10–H18 1.09, 1.48, 5.02; C6–H18 4.81, 1.62, 1.10